Calculated reaction energies (electronic energies, gas phase; products apart; closed-shell steps only; from a machine-learned potential, ±0.8 kcal/mol)

Reactant: CC[C@@H](C(C)C)[C@H](F)C(=O)O
Product: CCC=C(C)C.OC(O)=CF
Reaction energy: +48.6 kcal/mol

Reactant: CC[C@@H](C(C)C)[C@H](F)C(=O)O
Product: CCC(C(F)=C(O)O)C(C)C
Reaction energy: +22.7 kcal/mol

Reactant: CC[C@@H](C(C)C)[C@H](F)C(=O)O
Product: CCC(CF)C(C)C.O=C=O
Reaction energy: -7.7 kcal/mol

Reactant: CC[C@@H](C(C)C)[C@H](F)C(=O)O
Product: C/C=C/C(C)C.O=C(O)CF
Reaction energy: +23.0 kcal/mol

Reactant: CC[C@@H](C(C)C)[C@H](F)C(=O)O
Product: CC[C@H](F)[C@H](C(=O)O)C(C)C
Reaction energy: -5.9 kcal/mol

Reactant: CC[C@@H](C(C)C)[C@H](F)C(=O)O
Product: CCC(C(F)=C=O)C(C)C.O
Reaction energy: +46.6 kcal/mol

Reactant: CC[C@@H](C(C)C)[C@H](F)C(=O)O
Product: CC[C@@H](C(C)C)[C@@H](O)F.[C-]#[O+]
Reaction energy: +13.8 kcal/mol